Computed activation energies (gas phase, no zero-point energy; relative to separate molecules; ±3 kJ/mol)

{"reactant": "CN(C)/C(N)=C\\Cl", "reactions_kj_mol": [{"product": "CN(C)C(=N)CCl", "barrier": 189, "type": "[1,3] hydrogen shift"}, {"product": "CN(C)/C([NH3+])=[C-]\\Cl", "barrier": 285, "type": "[1,3] hydrogen shift"}, {"product": "C/N=C(\\N)C(C)Cl", "barrier": 320, "type": "[1,3] shift of a group"}]}

{"reactant": "CCC1=NC1Br.N/C(C=O)=C\\S", "reactions_kj_mol": [{"product": "CC[C@@]1([C@](N)(C=O)C=S)N[C@H]1Br", "barrier": 89, "type": "addition"}, {"product": "CC[C@@H]1[C@H](Br)N1[C@](N)(C=O)C=S", "barrier": 93, "type": "addition"}, {"product": "CC[C@@H]1[C@@H](Br)N1[C@@](N)(C=O)C=S", "barrier": 102, "type": "addition"}, {"product": "CC[C@@]1(S/C=C(\\N)C=O)N[C@H]1Br", "barrier": 131, "type": "addition"}]}

{"reactant": "CCC1(F)OCCC1=C=O", "reactions_kj_mol": [{"product": "C/C=C1/OCCC1=C=O.F", "barrier": 191, "type": "loss of hydrogen fluoride"}, {"product": "C/C=C(\\F)OCCC#CO", "barrier": 300}, {"product": "CC/C(F)=C(/C=O)CC=O", "barrier": 313}, {"product": "CC/C(F)=C(\\C=O)CC=O", "barrier": 318}, {"product": "OC1=C2CCOC2(F)CC1", "barrier": 319}, {"product": "C=CC(=C=O)C(O)(F)CC", "barrier": 351}]}